Computed reactions and their energies (electronic energies, gas phase; reactants and products apart)

Start: CC(O)OC(Cl)=C=C[SiH3]

| product | reaction energy (kcal/mol) | kind |
|---|---|---|
| CC=O.O=C(Cl)/C=C\[SiH3] | -18.8 ± 0.6 | loss of acetaldehyde |
| CC=O.O=C(Cl)/C=C/[SiH3] | -21.3 ± 0.6 | loss of acetaldehyde |
| CC=O.OC(Cl)=C=C[SiH3] | 13.8 ± 0.6 | loss of acetaldehyde |
| C/C(O)=[O+]/[C-](Cl)/C=C/[SiH3] | 29.1 ± 2.1 | [1,4] hydrogen shift |
| CC(O)OC#CC=[SiH2].Cl | 38.0 ± 0.6 | loss of hydrogen chloride |
| CC1OC(Cl)=C(C[SiH3])O1 | -22.3 ± 0.7 |  |

Start: C/N=c1/sonc1S.CC1=C2[C-](Cl)[NH+]12

| product | reaction energy (kcal/mol) | kind |
|---|---|---|
| CN1C2(C)[C-]3[NH+]2C3(Cl)C12SON=C2S | -67.0 ± 1.0 | cycloaddition |